Isomers, calculated energies in kJ/mol (gas phase, no zero-point energy; best shapes found; machine-learned potential)

isomer,energy
O=C=NCCO,0
OC1=NCCO1,3 ± 2
O=C(O)N1CC1,37 ± 2

isomer,energy
CC(=[OH+])COC(=O)CB(O)O,0
CC(=O)C/[O+]=C(\O)CB(O)O,9 ± 3
CC1=[O+]C(O)(CB(O)O)OC1,44 ± 3
C=C(O)C/[O+]=C(\O)CB(O)O,49 ± 3

isomer,energy
FC(F)(F)C1=CC2CCN=C2C=C1,0
FC(F)(F)c1ccc(N2CC2)cc1,27 ± 4
FC(F)(F)C1=CCC(N2CC2)=C=C1,331 ± 4

isomer,energy
C#C/C=N\CC,0
C=C=CCN=C,12 ± 2
C=C1CN2CC12,36 ± 2
C1=C2CN2CC1,71 ± 2
C#CCN1CC1,80 ± 2
[C-]1=C[N+]2(C1)CC2,320 ± 3

isomer,energy
COc1ccc(/N=C(/C)S)cc1,0
COc1ccc(NCC=S)cc1,64 ± 4
COc1ccc(N2CC2S)cc1,111 ± 4
COC1=CC/C(=N\CC=S)C=C1,154 ± 4
[CH2-]/[N+](=C\S)c1ccc(OC)cc1,183 ± 4

isomer,energy
CC1CCCC=C2SP21,0
CC1CCCC(C=S)=P1,9 ± 3
CC1CCCC(=C=S)P1,29 ± 3
C[C@H]1CCC[C@H]2C(=S)P12,54 ± 3
C/C=C/CCC1P=C1S,145 ± 3
C=CCC(C)P1C=C1S,176 ± 3